[R]CC#N with hydrogen chloride (addition): computed barriers against R (gas phase, electronic energies; relative to separate molecules; lowest routes found)

R = 2-hydroxyethyl: Cl.N#CCCCO → N=C(Cl)CCCO

| R | barrier (eV) | reaction energy (eV) |
|---|---|---|
| 2-hydroxyethyl | 1.21 ± 0.02 | -0.08 ± 0.02 |
| hydroxymethyl | 1.29 ± 0.02 | -0.27 ± 0.02 |
| silyl | 1.33 ± 0.02 | -0.16 ± 0.02 |
| carbamoyl | 1.35 ± 0.02 | -0.10 ± 0.02 |
| 4-methoxyphenyl | 1.49 ± 0.04 | -0.21 ± 0.04 |
| methyl | 1.51 ± 0.02 | -0.16 ± 0.02 |
| cyclopropyl | 1.52 ± 0.02 | -0.17 ± 0.02 |
| oxiranyl | 1.55 ± 0.02 | -0.18 ± 0.02 |
| formyl | 1.56 ± 0.02 | -0.21 ± 0.02 |
| cyanomethyl | 1.57 ± 0.02 | -0.21 ± 0.02 |
| difluoromethyl | 1.58 ± 0.02 | -0.22 ± 0.02 |
| H | 1.61 ± 0.01 | -0.14 ± 0.01 |
| aminomethyl | 1.61 ± 0.02 | -0.08 ± 0.02 |
| 4-methylphenyl | 1.61 ± 0.03 | -0.20 ± 0.03 |
| benzyl | 1.64 ± 0.03 | -0.17 ± 0.03 |
| bromo | 1.64 ± 0.02 | -0.29 ± 0.02 |
| ethynyl | 1.64 ± 0.02 | -0.25 ± 0.02 |
| acetoxy | 1.66 ± 0.02 | -0.33 ± 0.02 |
| dimethylamino | 1.67 ± 0.02 | -0.13 ± 0.02 |
| carboxy | 1.67 ± 0.02 | -0.25 ± 0.02 |
| trifluoromethoxy | 1.71 ± 0.03 | -0.32 ± 0.03 |
| methylsulfonyl | 1.74 ± 0.02 | -0.26 ± 0.02 |
| trifluoromethyl | 1.75 ± 0.02 | -0.21 ± 0.02 |
| cyano | 1.75 ± 0.02 | -0.33 ± 0.02 |